Calculated reaction energies (electronic energies, gas phase; relative to separate molecules; products apart, ions in contact; ±0.04 eV)

CC[C:3]1=[CH:4]C1F.NC([NH2:1])=[C:2](F)Cl → CC[C@H:3]1[C@@H](F)[C@@H:4]1[C@@:2](F)(Cl)C(N)=[NH:1] (addition): broken N1–H5; formed C2–C4, H5–C3; energy change -2.28 eV

CC[C:3]1=[CH:4]C1F.NC([NH2:1])=[C:2](F)Cl → CC[C@H:3]1[C@@H](F)[C@@H:4]1[C@:2](F)(Cl)C(N)=[NH:1] (addition): broken N1–H5; formed C2–C4, H5–C3; energy change -2.31 eV

CC[C:2]1=[CH:3]C1F.NC(=C(F)Cl)[NH2:1] → CC[C@H:2]1[C@@H](F)[C@@H:3]1[NH:1]/C(N)=C(/F)Cl (addition): broken N1–H4; formed N1–C3, H4–C2; energy change -1.32 eV

COc1ccc(C(Cl)C[O-:1])[cH:2]c1 → COc1ccc(C(Cl)C[OH:1])[c-:2]c1 ([1,5] hydrogen shift): broken C2–H3; formed O1–H3; energy change 0.58 eV

COc1ccc([CH:2](C[O-:1])[Cl:3])[cH:4]c1 → COC1=C[CH:4]2C(=[CH:2]C[O:1]2)C=C1.[Cl-:3] (loss of chloride): broken C2–Cl3; formed O1–C4; energy change -0.32 eV

COc1ccc([CH:2](Cl)C[O-:1])cc1 → COc1ccc([C-:2](Cl)C[OH:1])cc1 ([1,3] hydrogen shift): broken C2–H3; formed O1–H3; energy change 0.31 eV

COc1ccc(C(Cl)[CH2:2][O-:1])cc1 → COc1ccc(C(Cl)[CH-:2][OH:1])cc1 ([1,2] hydrogen shift): broken C2–H3; formed O1–H3; energy change 1.46 eV

O=C1C[CH2:1]N=N[C:2]1(F)[Cl:3] → O=C1C[CH:1]=NN=[C:2]1F.[ClH:3] (loss of hydrogen chloride): broken C1–H4, C2–Cl3; formed Cl3–H4; energy change 0.24 eV

O=C1C[CH2:1]N=N[C:2]1(Cl)[F:3] → O=C1C[CH:1]=NN=[C:2]1Cl.[FH:3] (loss of hydrogen fluoride): broken C1–H4, C2–F3; formed F3–H4; energy change 0.13 eV

O=[C:1]1[CH2:2][CH2:3]N=N[C:4]1(F)Cl → F/[C:4](Cl)=N/N=[CH2:3].O=[C:1]=[CH2:2] (retro-[4+2] cycloaddition): broken C1–C4, C2–C3; energy change 1.22 eV

O=[C:1]1C(F)(Cl)N=N[CH2:3][CH2:2]1 → O=[CH:1]C(F)(Cl)/N=N\[CH:3]=[CH2:2] (rearrangement): broken C1–C2, C3–H4; formed C1–H4; energy change 1.21 eV